Computed reactions and their energies (gas phase, electronic energies; ±0.6 kcal/mol)

reactant: CN/C(C(C)=[CH2:1])=C(\C)[OH:2]
product: CNC(=C(C)[CH3:1])C(C)=[O:2]
bonds: broken O2-H3; formed C1-H3
reaction energy: -10.5 kcal/mol